Calculated start, saddle point and product (gas phase, no zero-point energy; ±2 kJ/mol)

N=COC(F)(F)F.[Br-] → Br.C#N.[O-]C(F)(F)F (loss of hydrogen bromide)

Start (Å)
C 0.25 -0.51 -0.48
N -0.25 0.41 -1.15
O 0.19 -0.56 0.92
C -0.44 0.42 1.59
F -0.35 0.12 2.89
F 0.12 1.61 1.42
F -1.73 0.52 1.30
H 0.79 -1.38 -0.85
H -0.05 0.18 -2.13
Br 1.01 -1.42 -3.69

Saddle point (Å), 94 kJ/mol above the start
C 0.56 -1.03 -0.49
N 0.22 -0.35 -1.37
O 0.17 -0.59 1.40
C -0.47 0.46 1.68
F -0.67 0.64 3.03
F 0.12 1.63 1.27
F -1.73 0.53 1.14
H 1.03 -1.87 -0.04
H 0.15 -0.10 -2.49
Br 0.15 0.10 -4.31

Product (Å), 6 kJ/mol from the start
C 0.23 -0.40 -1.06
N 0.29 -0.36 -2.21
O 0.18 -0.63 1.65
C -0.36 0.18 2.42
F -0.27 -0.14 3.77
F 0.12 1.48 2.37
F -1.73 0.36 2.24
H 0.18 -0.44 0.07
H 0.40 -0.33 -3.99
Br 0.50 -0.32 -5.44

Changing bonds at start, saddle and product (Å; atoms numbered as listed): C1-O3 1.40, 1.98, 2.72; N2-H9 1.03, 1.15, 1.78; H9-Br10 2.47, 1.83, 1.46